Computed reactions and their energies (gas phase, no zero-point energy; products apart; closed-shell steps only; ±0.03 eV)

Reactions of C[C@@]1(F)N=CCO[C@@H]1N

| product | reaction energy (eV) | kind |
|---|---|---|
| CC1=NC=COC1N.F | 0.35 | loss of hydrogen fluoride |
| C[C@@]1(F)N[C@H]2CO[C@@H]1N2 | -0.01 |  |
| CC(F)(C=N)/N=C\CO | 0.72 |  |
| C=C1N=CCOC1N.F | 0.70 | loss of hydrogen fluoride |
| C.NC1OC=CN=C1F | 0.66 | loss of methane |

---

Reactions of CC(=C=O)C(N)Cl

| product | reaction energy (eV) | kind |
|---|---|---|
| CC(=C=O)C=N.Cl | 0.51 | loss of hydrogen chloride |
| C/C(=C\Cl)C(N)=O | -0.84 | [1,3] shift of a group |
| C/C(C=O)=C(\N)Cl | -0.30 | [1,3] hydrogen shift |
| CC#CO.N=CCl | 2.20 |  |
| C[C@@H]1C(=O)N[C@H]1Cl | -0.59 |  |
| C[C@@H]1C(=O)N[C@@H]1Cl | -0.59 |  |

---

Reactions of C[C@@H](C(N)N)[C@@H](NO)OCCl

| product | reaction energy (eV) | kind |
|---|---|---|
| C[C@@H](C=N)[C@@H](NO)OCCl.N | 0.57 | loss of ammonia |
| C/C(=C\N)C(NO)OCCl.N | 0.60 | loss of ammonia |
| C[C@H](N[C@@H](O)OCCl)C(N)N | -1.57 |  |
| CCC(N)N.O/N=C\OCCl | 0.81 |  |